Calculated start, saddle point and product (electronic energies, gas phase; from a machine-learned potential, ±0.02 eV)

S[SiH2]/N=C1\CC=N1 → [S-][SiH2]NC1=[N+]=CC1 ([1,3] hydrogen shift)

Reactant (Å):
S 2.4 2.4 -0.5
Si 1.7 0.7 0.6
N 0.0 0.8 0.8
C -0.8 0.0 0.4
C -0.9 -1.2 -0.6
C -2.3 -1.0 -0.3
N -2.3 0.0 0.5
H 2.0 3.3 0.4
H 2.4 0.6 1.9
H 2.1 -0.5 -0.3
H -0.4 -2.1 -0.2
H -0.6 -1.1 -1.6
H -3.2 -1.5 -0.5

Transition state (Å), 1.28 eV above it:
S 2.3 2.6 -0.2
Si 2.2 0.6 0.3
N 0.4 0.8 0.6
C -0.6 0.2 0.3
C -1.0 -1.2 -0.2
C -2.3 -0.6 -0.2
N -2.0 0.6 0.2
H 0.8 2.1 0.4
H 2.8 0.0 1.5
H 2.3 -0.4 -0.8
H -0.8 -2.0 0.5
H -0.6 -1.5 -1.2
H -3.4 -0.9 -0.4

Product (Å), at 0.27 eV:
S 2.5 -0.2 -1.0
Si 2.1 -0.1 1.0
N 0.2 0.0 1.2
C -0.7 0.1 0.3
C -0.7 0.0 -1.2
C -2.2 0.2 -0.9
N -2.1 0.2 0.4
H -0.2 0.1 2.1
H 2.4 1.1 1.8
H 2.3 -1.3 1.9
H -0.4 -0.9 -1.7
H -0.2 0.9 -1.7
H -3.1 0.3 -1.5

Changing bonds at start, saddle and product (Å; atoms numbered as listed): S1-H8 1.34, 1.72, 4.14; N3-H8 3.17, 1.29, 1.02


C[C@@]1(Br)CO[C@@H]1N → CC(Br)(C=N)CO

Reactant (Å):
C 1.8 -0.3 0.2
C 0.4 0.1 -0.3
Br 0.6 1.9 -1.1
C -0.3 -0.8 -1.3
O -1.6 -0.6 -0.5
C -0.8 -0.0 0.6
N -1.4 1.1 1.2
H 1.7 -1.3 0.7
H 2.5 -0.3 -0.6
H 2.1 0.4 1.0
H -0.4 -0.5 -2.3
H 0.0 -1.8 -1.2
H -0.6 -0.8 1.4
H -2.1 0.9 1.8
H -1.6 1.8 0.5

Transition state (Å), 1.75 eV above it:
C 1.6 -0.7 0.4
C 0.5 0.1 -0.2
Br 1.3 2.0 -0.5
C -0.3 -0.5 -1.3
O -1.1 -1.3 -0.5
C -0.5 0.5 0.9
N -1.8 0.9 0.6
H 1.2 -1.7 0.5
H 2.4 -0.7 -0.3
H 2.0 -0.3 1.3
H -0.8 0.2 -1.9
H 0.4 -1.0 -2.0
H -0.2 0.7 1.9
H -2.3 1.2 1.4
H -2.2 0.6 -0.2

Product (Å), at -0.43 eV:
C 1.4 -0.7 0.4
C 0.4 0.3 -0.1
Br 1.5 1.9 -0.6
C -0.3 -0.2 -1.3
O -1.1 -1.3 -1.0
C -0.5 0.8 1.0
N -1.7 0.7 0.9
H 0.8 -1.6 0.7
H 2.2 -1.0 -0.3
H 1.9 -0.4 1.3
H -0.9 0.6 -1.7
H 0.4 -0.5 -2.1
H 0.0 1.3 1.8
H -2.2 1.0 1.7
H -1.8 -1.0 -0.5

Bond lengths, start to saddle to product (Å; atoms in order): O5-C6 1.46, 2.31, 2.99; N7-H15 1.01, 1.01, 2.14; O5-H15 2.65, 2.22, 0.96


COC(C)SOC(C)(C)F → C=C(C)OSC(C)OC.F (loss of hydrogen fluoride)

Reactant (Å):
C 1.8 -1.9 0.8
O 2.5 -1.0 -0.1
C 1.8 0.1 -0.4
C 2.7 1.0 -1.2
S 0.3 -0.3 -1.4
O -0.8 -0.6 -0.2
C -1.7 0.4 0.3
C -2.5 -0.2 1.3
C -2.4 1.1 -0.8
F -0.8 1.3 0.9
H 1.5 -1.4 1.7
H 1.0 -2.4 0.3
H 2.6 -2.7 1.1
H 1.4 0.6 0.5
H 3.6 1.1 -0.7
H 2.9 0.5 -2.2
H 2.2 2.0 -1.4
H -3.2 -1.0 0.9
H -3.2 0.5 1.8
H -1.9 -0.7 2.1
H -3.0 1.9 -0.4
H -1.7 1.6 -1.5
H -3.1 0.4 -1.4

Transition state (Å), 2.23 eV above it:
C 1.8 -1.4 1.1
O 2.4 -0.9 -0.1
C 1.5 0.0 -0.7
C 2.2 0.7 -1.9
S 0.1 -0.8 -1.6
O -1.0 -1.0 -0.3
C -1.8 -0.1 0.1
C -2.6 -0.5 1.3
C -1.9 1.2 -0.4
F -0.2 1.1 1.5
H 1.3 -0.6 1.7
H 1.1 -2.2 0.9
H 2.7 -1.8 1.6
H 1.0 0.7 -0.0
H 3.1 1.2 -1.4
H 2.5 0.0 -2.6
H 1.6 1.5 -2.3
H -3.6 -0.7 0.9
H -2.7 0.4 1.9
H -2.2 -1.3 1.8
H -2.8 1.7 -0.3
H -1.1 1.6 0.3
H -1.5 1.3 -1.5

Product (Å), at 0.68 eV:
C 1.8 -1.6 0.9
O 2.3 -1.0 -0.3
C 1.4 -0.1 -0.8
C 2.2 0.6 -2.0
S -0.1 -0.8 -1.6
O -1.1 -1.0 -0.3
C -1.9 0.1 0.1
C -2.8 -0.4 1.2
C -1.9 1.3 -0.4
F -0.0 1.8 1.9
H 1.4 -0.9 1.6
H 1.0 -2.3 0.6
H 2.6 -2.2 1.3
H 1.1 0.7 -0.1
H 3.1 1.0 -1.6
H 2.4 -0.1 -2.8
H 1.6 1.5 -2.4
H -3.3 -1.2 0.9
H -3.4 0.4 1.6
H -2.1 -0.7 2.1
H -2.6 2.0 -0.1
H -0.6 1.6 1.2
H -1.3 1.6 -1.3

Bond lengths, start to saddle to product (Å; atoms in order): C7-F10 1.39, 2.37, 3.09; C9-H22 1.09, 1.18, 2.09; F10-H22 2.58, 1.51, 0.93